Calculated barriers (gas phase, electronic energies; relative to separate molecules)

# CCC(NC)C(C)=C=S
1. C=[NH+]C(CC)/C(C)=C/[S-]; barrier 151 ± 3 kJ/mol  ([1,5] hydrogen shift)
2. CN[C@@H]1[C@@H](C)[C@]1(C)C=S; barrier 207 ± 9 kJ/mol
3. CNC1CCC(S)=C1C; barrier 219 ± 3 kJ/mol
4. CC[C@@H]1N(C)[C@]1(C)C=S; barrier 223 ± 9 kJ/mol


# C=CCC1=CNO1.C=CSCBr
1. C=CC[C@@]1([C@H](C)SCBr)C=NO1; barrier 99 ± 4 kJ/mol  (addition)


# CN(O)C(=N)F.N[C@@H]1[C@H]2C(=O)N12
1. CN(O)[C@@](N)(F)N[C@@H]1[C@H]2C(=O)N12; barrier 176 ± 4 kJ/mol  (addition)


# CC/C(C)=N/N.S=C1OC1Br
1. C/C=C(/C)N(N)S[C@@H]1O[C@H]1Br; barrier 120 ± 3 kJ/mol  (addition)
2. C=C(CC)N(N)S[C@@H]1O[C@H]1Br; barrier 148 ± 3 kJ/mol  (addition)